Lowest calculated barriers found (electronic energies, gas phase; closed-shell steps only; machine-learned potential)

C=C1SCCCC1C
* C=CCC(C)C(C)=S, barrier 58.8 ± 0.6 kcal/mol, energy change 16.3 ± 0.6 kcal/mol
* C[C@H]1CCC[C@@]12CS2, barrier 73.2 ± 2.1 kcal/mol, energy change 1.6 ± 0.6 kcal/mol
* C=C1[SH+]CCC[C-]1C, barrier 82.4 ± 0.6 kcal/mol, energy change 76.0 ± 0.6 kcal/mol
* C=CC(C)CCC=S, barrier 88.7 ± 2.1 kcal/mol, energy change 21.8 ± 0.6 kcal/mol
* C=C1S[C@H](C)C[C@@H]1C, barrier 89.7 ± 0.6 kcal/mol, energy change -2.1 ± 0.6 kcal/mol
* C#CC(C)CCCS, barrier 89.7 ± 0.6 kcal/mol, energy change 33.7 ± 0.6 kcal/mol
* C=C=C(C)CCCS, barrier 90.4 ± 0.6 kcal/mol, energy change 31.6 ± 0.6 kcal/mol

ClCC1=NC(Cl)(CCl)CN1
* ClCC1=NC(Cl)(CCl)NC1, barrier 30.3 ± 0.7 kcal/mol, energy change 6.2 ± 0.7 kcal/mol
* Cl/C=C1\NCC(Cl)(CCl)N1, barrier 68.3 ± 0.7 kcal/mol, energy change 10.3 ± 0.7 kcal/mol

C/C=C1\CC=C(O)C1O
* C/C=C1\CC[C@]2(O)O[C@H]12, barrier 65.9 ± 0.4 kcal/mol, energy change 8.0 ± 0.4 kcal/mol
* C/C=C1\CCC(=O)C1O, barrier 66.9 ± 0.4 kcal/mol, energy change -8.6 ± 0.4 kcal/mol
* CCC1CC=C(O)C1=O, barrier 67.4 ± 0.4 kcal/mol, energy change -19.7 ± 0.4 kcal/mol
* C=C[C@]12CC[C@@]1(O)[C@@H]2O, barrier 72.8 ± 0.4 kcal/mol, energy change 34.4 ± 0.4 kcal/mol
* CC[C@]12C[C@H]1C(=O)[C@@H]2O, barrier 73.0 ± 0.5 kcal/mol, energy change 16.7 ± 0.4 kcal/mol